Computed reactions, easiest found (gas phase, electronic energies; ±0.8 kcal/mol)

{
 "reactant": "CC1NC[S+]([B-]2(C=N)COC2)P1",
 "reactions_kcal_mol": [
  {
   "product": "CC1NCS[B-]2(C=N)C[O+](C2)P1",
   "reaction_energy": 22.3,
   "barrier": 46.1,
   "type": "[1,4] shift of a group"
  }
 ]
}